Computed reactions, easiest found (gas phase, electronic energies; relative to separate molecules; products apart, ions in contact; closed-shell steps only)

Nc1ccc(-c2ccc(O)s2)cc1
  Nc1ccc(C2=CCC(=O)S2)cc1   Ea = 275 ± 4 kJ/mol, ΔE = -23 ± 4 kJ/mol
  N=C1C=CC(c2ccc(O)s2)=CC1   Ea = 344 ± 4 kJ/mol, ΔE = 114 ± 4 kJ/mol
  Nc1ccc(C(=S)CC=C=O)cc1   Ea = 457 ± 4 kJ/mol, ΔE = 96 ± 4 kJ/mol

C=C=NCCC.C=COSO
  C=COS(=O)/C(C)=N\CCC   Ea = 65 ± 3 kJ/mol, ΔE = -130 ± 3 kJ/mol
  C=COSOC(=C)NCCC   Ea = 123 ± 3 kJ/mol, ΔE = -85 ± 3 kJ/mol
  C=C(CCOSO)/N=C/CC   Ea = 139 ± 3 kJ/mol, ΔE = -143 ± 3 kJ/mol
  C#CN(CCC)CCOSO   Ea = 211 ± 3 kJ/mol, ΔE = -11 ± 3 kJ/mol

CC(=[OH+])OC(C)(C)CO
  CC(C)=CO.CC(O)=[OH+]   Ea = 123 ± 2 kJ/mol, ΔE = 40 ± 2 kJ/mol
  CC1=[O+]CC(C)(C)O1.O   Ea = 183 ± 2 kJ/mol, ΔE = -22 ± 2 kJ/mol
  C=O.CC(=[OH+])OC(C)C   Ea = 259 ± 2 kJ/mol, ΔE = 58 ± 2 kJ/mol
  CC(=O)[O+]=C(C)C.CO   Ea = 268 ± 2 kJ/mol, ΔE = 114 ± 2 kJ/mol

CNCc1cc(O)co1
  C=C1CC(O)=CO1.C=N   Ea = 262 ± 3 kJ/mol, ΔE = 132 ± 3 kJ/mol
  CNCC1=CC(=O)CO1   Ea = 278 ± 3 kJ/mol, ΔE = -29 ± 3 kJ/mol
  OC1=CC2(CNC2)OC1   Ea = 324 ± 3 kJ/mol, ΔE = 69 ± 3 kJ/mol
  CN/C=C1\C=C(O)CO1   Ea = 331 ± 3 kJ/mol, ΔE = 43 ± 3 kJ/mol
  CN/C=C\C=C(\O)C=O   Ea = 337 ± 3 kJ/mol, ΔE = 4 ± 3 kJ/mol
  C=NC.Oc1ccoc1   Ea = 356 ± 3 kJ/mol, ΔE = 93 ± 3 kJ/mol

COc1ccc(-c2cccs2)cc1
  C=O.c1ccc(-c2cccs2)cc1   Ea = 453 ± 4 kJ/mol, ΔE = 55 ± 4 kJ/mol

C[C@]1(N)C[C@@H](Cl)[C@@H](N)O1
  CC(=N)C[C@@H](Cl)[C@@H](N)O   Ea = 227 ± 3 kJ/mol, ΔE = 39 ± 3 kJ/mol
  C[C@@](N)(O)C[C@@H](Cl)C=N   Ea = 270 ± 3 kJ/mol, ΔE = 53 ± 3 kJ/mol
  CC1=C[C@@H](Cl)[C@@H](N)O1.N   Ea = 281 ± 3 kJ/mol, ΔE = 69 ± 3 kJ/mol
  C=C1C[C@@H](Cl)[C@@H](N)O1.N   Ea = 328 ± 3 kJ/mol, ΔE = 85 ± 3 kJ/mol

N=C=NC=O
  N#C/N=C\O   Ea = 112 ± 2 kJ/mol, ΔE = -13 ± 1 kJ/mol
  N#CN.[C-]#[O+]   Ea = 183 ± 1 kJ/mol, ΔE = -10 ± 2 kJ/mol
  N=CN=C=O   Ea = 224 ± 2 kJ/mol, ΔE = -47 ± 1 kJ/mol
  N=C=N.[C-]#[O+]   Ea = 250 ± 2 kJ/mol, ΔE = 4 ± 2 kJ/mol

CC(=O)C(C)/C=C/N
  C=C1O[C@H](N)C[C@H]1C   Ea = 262 ± 2 kJ/mol, ΔE = -6 ± 2 kJ/mol
  CC(=O)C(C)CC=N   Ea = 272 ± 2 kJ/mol, ΔE = -15 ± 2 kJ/mol
  C/C(O)=C(C)\C=C\N   Ea = 290 ± 2 kJ/mol, ΔE = 33 ± 2 kJ/mol